Calculated reactions, lowest barriers found (gas phase, no zero-point energy; relative to separate molecules; closed-shell steps only; ±0.6 kcal/mol)

C/C=C/N(C)C.CN
- CNC(C)CN(C)C: activation energy 54.7 kcal/mol, ΔE -16.1 kcal/mol
- CCC(CN)N(C)C: activation energy 79.8 kcal/mol, ΔE -18.4 kcal/mol
- CC(CN)CN(C)C: activation energy 91.7 kcal/mol, ΔE -20.9 kcal/mol
- CC(C)C(N)N(C)C: activation energy 95.2 kcal/mol, ΔE -24.1 kcal/mol
CC(=O)N/C=C/N(C)C.CN
- CNC(CNC(C)=O)N(C)C: activation energy 56.5 kcal/mol, ΔE -17.4 kcal/mol